Calculated reactions (gas phase, electronic energies; closed-shell steps only; from a machine-learned potential)

reactant: COC[SH+]Cc1ccc(C(F)(F)F)cc1
product: C=O.C[SH+]Cc1ccc(C(F)(F)F)cc1
barrier: 62.8 ± 1.1 kcal/mol

reactant: CC1(C)SC1C#N
product: CC(C)=C(S)C#N
barrier: 56.3 ± 2.1 kcal/mol

reactant: CC1(C)SC1C#N
product: C=C(C)C(S)C#N
barrier: 57.6 ± 0.5 kcal/mol

reactant: CC1(C)SC1C#N
product: C=C(C)SC=C=N
barrier: 61.3 ± 0.6 kcal/mol

reactant: CC1(C)SC1C#N
product: CC(C)(C#N)C=S
barrier: 62.1 ± 0.5 kcal/mol

reactant: CC1(C)SC1C#N
product: C[C@H]1CS[C@@H]1C#N
barrier: 82.5 ± 0.5 kcal/mol

reactant: FC1(Br)N=CCCS1
product: FC1(SBr)CCC=N1
barrier: 49.1 ± 0.6 kcal/mol

reactant: FC1(Br)N=CCCS1
product: BrC1=NC=CCS1.F
barrier: 50.8 ± 0.6 kcal/mol

reactant: FC1(Br)N=CCCS1
product: FC1CCSC(Br)=N1
barrier: 54.9 ± 0.6 kcal/mol

reactant: FC1(Br)N=CCCS1
product: C=C/N=C(\F)Br.C=S
barrier: 55.5 ± 0.6 kcal/mol

reactant: FC1(Br)N=CCCS1
product: F/C(Br)=N/C=C\CS
barrier: 59.4 ± 0.6 kcal/mol

reactant: FC1(Br)N=CCCS1
product: F/C(Br)=N\C=C/CS
barrier: 60.2 ± 0.6 kcal/mol

reactant: FC1(Br)N=CCCS1
product: F/C(Br)=N\CCC=S
barrier: 67.1 ± 0.6 kcal/mol

reactant: FC1(Br)N=CCCS1
product: FC(=S)/N=C\CCBr
barrier: 69.5 ± 0.6 kcal/mol

reactant: FC1(Br)N=CCCS1
product: FC(Br)/N=C\CC=S
barrier: 72.7 ± 2.1 kcal/mol

reactant: C=C1P[C@]2(C)O[C@H]12
product: C=C1PC1C(C)=O
barrier: 33.2 ± 2.1 kcal/mol

reactant: C=C1P[C@]2(C)O[C@H]12
product: C=C1P=C(C)C1O
barrier: 43.8 ± 0.5 kcal/mol

reactant: C=C1P[C@]2(C)O[C@H]12
product: C=C1PC(=C)C1O
barrier: 61.4 ± 0.5 kcal/mol

reactant: C=C1P[C@]2(C)O[C@H]12
product: C=C1C=[O+]C(C)[P-]1
barrier: 70.2 ± 0.5 kcal/mol

reactant: N#CC1(F)C2=C1C2
product: C=C=C=C(F)C#N
barrier: 13.5 ± 0.5 kcal/mol

reactant: N#CC1(F)C2=C1C2
product: N#CC1=C2CC12F
barrier: 37.2 ± 0.5 kcal/mol

reactant: N#CC1(F)C2=C1C2
product: N#CC12CC1=C2F
barrier: 60.4 ± 0.6 kcal/mol

reactant: COC[C@]1(C)OC[C@H]1C=O
product: C=C(COC)OC/C=C\O
barrier: 46.8 ± 0.4 kcal/mol

reactant: COC[C@]1(C)OC[C@H]1C=O
product: C=CC=O.COCC(C)=O
barrier: 53.8 ± 0.4 kcal/mol

reactant: COC[C@]1(C)OC[C@H]1C=O
product: C=C(COC)C(C=O)CO
barrier: 63.3 ± 0.4 kcal/mol

reactant: COC[C@]1(C)OC[C@H]1C=O
product: COCC1(C)OC/C1=C\O
barrier: 73.5 ± 0.4 kcal/mol

reactant: COC[C@]1(C)OC[C@H]1C=O
product: COC/C(C)=C(\C=O)CO
barrier: 81.7 ± 0.5 kcal/mol

reactant: COC[C@]1(C)OC[C@H]1C=O
product: C=C(C=O)C(C)(O)COC
barrier: 81.9 ± 0.4 kcal/mol